Reactions found by calculation (gas phase, no zero-point energy; reactants and products apart; closed-shell steps only; machine-learned potential)

reactant: C1NC(C[OH:2])=C([BH2:1])O1
product: C1NC2=C(O1)[BH2-:1][OH+:2]C2
bonds: formed B1–O2
reaction energy: +6.1 ± 0.6 kcal/mol
barrier: 14.3 ± 0.6 kcal/mol

reactant: B[C:1]1=[C:2](C[OH:3])NCO1
product: B[C@@H:1]1OCN[C@:2]12C[O:3]2
bonds: broken O3–H4; formed C1–H4, C2–O3
reaction energy: +25.0 ± 0.6 kcal/mol
barrier: 58.0 ± 0.6 kcal/mol

reactant: BC1=C(CO)[NH:1]C[O:2]1
product: [BH2-]=C1C(CO)=[N:1]C[OH+:2]1
bonds: broken N1–H3; formed O2–H3
reaction energy: +34.0 ± 0.6 kcal/mol
barrier: 66.4 ± 0.6 kcal/mol

reactant: BC1=[C:1](CO)N[CH2:2]O1
product: [BH2-]=C1O[CH:2]=[NH+][CH:1]1CO
bonds: broken C2–H3; formed C1–H3
reaction energy: +17.4 ± 0.6 kcal/mol
barrier: 73.3 ± 0.6 kcal/mol

reactant: F[C@]12C[CH2:1][C@H:2](C1)[O:3]C2
product: FC1(C[OH:3])C[CH:1]=[CH:2]C1
bonds: broken C1–H4, C2–O3; formed O3–H4
reaction energy: +1.0 ± 0.6 kcal/mol
barrier: 67.8 ± 0.6 kcal/mol

reactant: F[C@]12CC[C@H:1]([CH2:2]1)[O:3]C2
product: FC1(C[OH:3])CC[CH:1]=[CH:2]1
bonds: broken C1–O3, C2–H4; formed O3–H4
reaction energy: +1.2 ± 0.6 kcal/mol
barrier: 81.4 ± 0.6 kcal/mol

reactant: C1C[C@@:2]2([F:1])C[C@@H]1O[CH2:3]2
product: C1C[C:2]2=[CH:3]OC1C2.[FH:1]
bonds: broken F1–C2, C3–H4; formed F1–H4
reaction energy: +65.2 ± 0.6 kcal/mol
barrier: 101.1 ± 0.6 kcal/mol

reactant: F[C@@]12C[C@@H]([CH2:1]C1)[O:2][CH2:3]2
product: F[C@@]1([CH3:3])C[C@H]2[C@@H:1](C1)[O:2]2
bonds: broken C1–H4, O2–C3; formed C1–O2, C3–H4
reaction energy: +8.5 ± 0.6 kcal/mol
barrier: 105.6 ± 2.1 kcal/mol

reactant: F[C@]12CO[C@H:2]([CH2:1]C1)[CH2:3]2
product: FC1(C[CH3:1])CO[CH:2]=[CH:3]1
bonds: broken C1–C2, C3–H4; formed C1–H4
reaction energy: +5.9 ± 0.6 kcal/mol
barrier: 114.8 ± 0.6 kcal/mol

reactant: F[C@@:1]12C[C@@H](C[CH2:2]1)O[CH2:3]2
product: F[C@H:1]1C[C@H]2C[CH2:2][C@@H:3]1O2
bonds: broken C1–C2, C3–H4; formed C1–H4, C2–C3
reaction energy: -2.9 ± 0.6 kcal/mol
barrier: 124.5 ± 2.1 kcal/mol

reactant: C[SiH:3]1CNC1.FC1C[NH:2]C1=[CH2:1]
product: C[Si:3]1([NH+:2]2CC(F)[C-]2[CH3:1])CNC1
bonds: broken Si3–H4; formed C1–H4, N2–Si3
reaction energy: +7.0 ± 0.8 kcal/mol
barrier: 41.0 ± 0.8 kcal/mol

reactant: C=[C:1]1C(F)C[NH:2]1.C[SiH:3]1CN[CH2:4]1
product: C=[C:1]1[C@@H](F)C[NH:2][Si@H:3](C)CN[CH2:4]1
bonds: broken C1–N2, Si3–C4; formed C1–C4, N2–Si3
reaction energy: -67.2 ± 0.8 kcal/mol
barrier: 44.2 ± 0.9 kcal/mol